Isomers by computed energy, kcal/mol (gas phase, no zero-point energy; best shapes found; machine-learned potential, ±0.6 kcal/mol)

isomer,energy
C=C=C1C=CSC1S,0
C=C[C-]1C=C[S+]2SC12,1
CC#C/C=C\SC=S,11
C=C=C(C=S)/C=C\S,14
C=C=C1C[CH-][S+]2SC12,28
C=C1/C(=C/C=S)C1S,29

isomer,energy
C=CC(=C)C#CC,0
C#CCC=C=CC,20
C=C1CC1C#CC,23

isomer,energy
CC(C=O)/C(C#N)=C/O,0
C[C@H]1[C@@H](O)[C@]1(C#N)C=O,11
CC(C=O)C(=C=N)C=O,14
C/C(=C/O)C(=C=N)C=O,16
C[C@H]1C2=CO[C@H]1OC2=N,62

isomer,energy
O=C1CCCC1C(F)F,0
O=C1CCC[C@H](F)[C@@H]1F,7
OC1=C(C(F)F)CCC1,9
OC1=CCCC1C(F)F,11
O=C(F)CCC/C=C/F,12
O=C=CCCCC(F)F,22
O=CCC/C=C/C(F)F,23
CCCC(=C=O)C(F)F,23
C=CCC(C=O)C(F)F,25
O=CCCCC=C(F)F,28
C=CC/C(O)=C/C(F)F,28
C=CC(C(=C)O)C(F)F,30
C=CC/C(O)=C\C(F)F,30